Computed reactant, transition state and product (gas phase, no zero-point energy; machine-learned potential, ±0.5 kcal/mol)

C/N=C(\O)C(Cl)/N=N/O → C/N=C(\O)C(Cl)NN=O ([1,3] hydrogen shift)

15
reactant, positions in Å
C -0.1 -1.3 2.0
N -0.2 -0.8 0.7
C -0.1 0.5 0.5
O 0.2 1.4 1.5
C -0.1 1.1 -0.8
Cl -1.5 2.2 -1.0
N -0.2 0.1 -1.9
N 0.8 0.2 -2.6
O 0.7 -0.8 -3.6
H 0.9 -1.1 2.5
H -0.9 -0.9 2.7
H -0.2 -2.4 2.0
H 0.2 1.0 2.3
H 0.8 1.8 -1.0
H -0.1 -1.2 -3.5

15
transition state, 33.0 kcal/mol above the reactant
C -0.2 -1.4 1.9
N -0.2 -0.8 0.6
C -0.0 0.4 0.5
O 0.2 1.3 1.5
C 0.0 1.1 -0.9
Cl -1.5 2.1 -1.0
N 0.1 0.2 -1.9
N 0.9 0.4 -2.9
O 0.7 -0.6 -3.7
H 0.7 -1.3 2.4
H -1.0 -0.9 2.5
H -0.4 -2.5 1.8
H 0.2 0.9 2.3
H 0.8 1.8 -0.9
H -0.2 -0.9 -2.7

15
product, -2.9 kcal/mol relative to the reactant
C -0.4 -1.4 1.9
N -0.3 -0.8 0.5
C 0.0 0.4 0.5
O 0.3 1.3 1.4
C 0.1 1.1 -0.9
Cl -1.4 2.0 -1.1
N 0.3 0.1 -1.9
N 0.9 0.5 -3.0
O 0.9 -0.4 -3.9
H 0.6 -1.3 2.4
H -1.2 -1.0 2.4
H -0.6 -2.5 1.8
H 0.1 0.8 2.3
H 0.9 1.8 -0.9
H -0.2 -0.8 -1.9

Bond lengths, start to saddle to product (Å; atoms in order): O9–H15 0.97, 1.35, 2.34; N7–H15 2.08, 1.30, 1.01


CNOC1=CN1 → C=N.O=C1CN1

12
reactant, positions in Å
C -1.4 -1.0 0.5
N -1.1 0.4 0.9
O -0.7 1.1 -0.3
C 0.5 0.8 -0.7
C 1.4 0.6 -1.6
N 1.7 0.2 -0.1
H -0.5 -1.4 -0.0
H -1.6 -1.5 1.4
H -2.2 -1.0 -0.2
H -0.3 0.4 1.5
H 1.9 0.5 -2.5
H 2.2 1.0 0.3

12
transition state, 13.2 kcal/mol above the reactant
C -1.4 -1.0 0.3
N -1.4 0.3 1.0
O -0.6 1.5 -0.2
C 0.5 1.0 -0.6
C 1.4 0.4 -1.3
N 1.8 0.4 0.1
H -0.5 -1.1 -0.4
H -1.4 -1.8 1.0
H -2.3 -1.0 -0.4
H -0.6 0.3 1.6
H 1.9 0.1 -2.3
H 2.5 1.2 0.3

12
product, -70.6 kcal/mol relative to the reactant
C -1.2 -2.3 0.9
N -1.5 -1.0 0.7
O 0.1 3.2 -0.5
C 0.4 2.1 -0.5
C 0.7 0.9 -1.3
N 0.9 1.1 0.2
H -0.1 0.2 -1.5
H -0.2 -2.7 1.0
H -2.0 -3.0 0.8
H -0.6 -0.5 0.9
H 1.5 0.9 -2.0
H 1.9 1.2 0.5

Bond lengths, start to saddle to product (Å; atoms in order): C1–H7 1.09, 1.10, 3.58; N2–O3 1.46, 1.90, 4.70; C5–H7 3.20, 2.56, 1.08